Computed reactions, easiest found (gas phase, electronic energies; reactants and products apart)

Reactant: Br.C#C[SiH3]
Product: C#C[SiH2]Br.[H][H]
Reaction energy: -17.8 ± 0.3 kcal/mol
Barrier: 37.2 ± 0.3 kcal/mol

Reactant: Br.C#C[SiH3]
Product: C=C([SiH3])Br
Reaction energy: -25.6 ± 0.3 kcal/mol
Barrier: 37.2 ± 0.3 kcal/mol

Reactant: Br.C#C[SiH3]
Product: [SiH3]/C=C/Br
Reaction energy: -25.4 ± 0.3 kcal/mol
Barrier: 40.1 ± 0.3 kcal/mol


Reactant: C#COC(F)(F)F.Cl
Product: C=C(Cl)OC(F)(F)F
Reaction energy: -41.0 ± 0.6 kcal/mol
Barrier: 37.0 ± 0.6 kcal/mol

Reactant: C#COC(F)(F)F.Cl
Product: FC(F)(F)O[C]CCl
Reaction energy: 4.5 ± 0.6 kcal/mol
Barrier: 39.4 ± 0.6 kcal/mol

Reactant: C#COC(F)(F)F.Cl
Product: FC(F)(F)O/C=C/Cl
Reaction energy: -40.9 ± 0.6 kcal/mol
Barrier: 48.5 ± 0.6 kcal/mol

Reactant: C#COC(F)(F)F.Cl
Product: C#CCl.OC(F)(F)F
Reaction energy: -9.8 ± 0.6 kcal/mol
Barrier: 62.6 ± 0.6 kcal/mol


Reactant: C#Cc1ccncc1.Cl
Product: C=C(Cl)c1ccncc1
Reaction energy: -30.0 ± 0.6 kcal/mol
Barrier: 42.0 ± 0.7 kcal/mol

Reactant: C#Cc1ccncc1.Cl
Product: C=C=C1C=CN=CC1Cl
Reaction energy: 12.9 ± 0.6 kcal/mol
Barrier: 46.7 ± 0.7 kcal/mol

Reactant: C#Cc1ccncc1.Cl
Product: Cl/C=C/c1ccncc1
Reaction energy: -30.0 ± 0.6 kcal/mol
Barrier: 48.2 ± 0.6 kcal/mol

Reactant: C#Cc1ccncc1.Cl
Product: C#CC1=CC=NC(Cl)C1
Reaction energy: 12.6 ± 0.6 kcal/mol
Barrier: 50.5 ± 0.7 kcal/mol

Reactant: C#Cc1ccncc1.Cl
Product: ClC=C=C1C=CN=CC1
Reaction energy: 14.4 ± 0.6 kcal/mol
Barrier: 51.1 ± 0.7 kcal/mol